Loss of hydrogen fluoride, calculated reaction energy (gas phase, no zero-point energy; products apart; closed-shell steps only; from a machine-learned potential, ±0.6 kcal/mol)

reaction energy in kcal/mol
- CC[C@@]1(OC)N=CC[C@@H]1F → CCC1(OC)C=CC=N1.F: 10.9
- CC1(F)N=CNO1 → Cc1ncno1.F: -12.8
- C[C@@H]1N[C@@H](OF)C[C@@H]1O → C[C@@H]1NC(=O)C[C@@H]1O.F: -88.7
- CC(Cl)(Cl)[C@@]1(F)C[C@]1(C)F → C=C1CC1(F)C(C)(Cl)Cl.F: 21.3
- C#CC(C)(F)CCC → C#CC(=C)CCC.F: 12.4
- C[C@@H](CCl)[C@@](C)(F)CO → C=C(CO)C(C)CCl.F: 18.9